[1,3] hydrogen shift, calculated reaction energy and barrier (electronic energies, gas phase; closed-shell steps only; machine-learned potential, ±2 kJ/mol)

reaction energy, barrier in kJ/mol
CCC(=O)B(O)SC>>C/C=C(\O)B(O)SC  -4  286
CC(C)/C(S)=C\O>>CC(C)C(=S)CO  7  234
C/N=C1\C=CNC1>>CNc1cc[nH]c1  -41  273
CC=C=C=C(NC)NN>>CC=C=C=C([N-]N)[NH2+]C  142  209
CC(=O)CS(=O)(=O)Cl>>C/C(O)=C\S(=O)(=O)Cl  30  240
C#CC(NN)C(C)=O>>C#C/C(NN)=C(/C)O  14  276
CCC(C)/C=C/NC>>CCC(C)C/C=N/C  -12  274
O=C1C=COCS1>>OC1=C=COCS1  206  290
Cc1ccc([CH+]CCCl)cc1>>Cc1ccc(CC[CH+]Cl)cc1  119  152
CC1C=C(N)C=NC1>>CC1CN=CC(=N)C1  -11  286